Calculated relative energies of isomers, kcal/mol (gas phase, electronic energies; best shapes found)

| isomer | energy |
|---|---|
| Sc1cccs1 | 0.0 |
| S=C1CC=CS1 | 8.7 ± 0.4 |
| [S-]C1=CCC=[S+]1 | 45.3 ± 2.0 |
| S=C1CC[C]S1 | 56.8 ± 0.5 |

| isomer | energy |
|---|---|
| C=C[C@@H]1C(S)=CN[C@H]1CC | 0.0 |
| C=C/C(CCC)=C(\S)C=N | 3.2 ± 0.7 |
| C=C/C(=C/CC)C(S)C=N | 11.4 ± 0.7 |
| CC[C@@H]1[NH+]=C[C@]2([S-])[C@H]1[C@H]2C | 21.4 ± 0.7 |

| isomer | energy |
|---|---|
| NC1=NCC(=O)O1 | 0.0 |
| N#CNCC(=O)O | 12.2 ± 0.5 |
| N=C=NCC(=O)O | 15.8 ± 0.5 |
| N=C1N=CC(O)O1 | 25.9 ± 0.5 |
| N=c1[nH]cc(O)o1 | 28.0 ± 0.5 |
| N=C=NC=C(O)O | 36.0 ± 0.5 |
| [NH2+]=C=N/C=C(\[O-])O | 40.3 ± 0.5 |

| isomer | energy |
|---|---|
| NC1(C(=S)Br)COC1 | 0.0 |
| C=[O+]C/C(N)=C(\[S-])Br | 28.6 ± 2.1 |
| [NH3+]C1(C(=S)Br)[CH-]OC1 | 58.7 ± 0.6 |